Computed barriers and reaction energies (gas phase, electronic energies; products apart; closed-shell steps only; machine-learned potential)

reactant: CCN[CH2:3][O:2][CH2:1]CC
product: CCN[CH3:3].CC[CH:1]=[O:2]
bonds: broken C1–H4, O2–C3; formed C3–H4
barrier: 271 ± 2 kJ/mol
reaction energy: +32 ± 2 kJ/mol

reactant: CCCOC[NH:1][CH2:2][CH3:3]
product: CCCOC[NH2:1].[CH2:2]=[CH2:3]
bonds: broken N1–C2, C3–H4; formed N1–H4
barrier: 313 ± 2 kJ/mol
reaction energy: +79 ± 2 kJ/mol

reactant: CCCO[CH2:1][NH:2][CH2:3]C
product: CCCO[CH3:1].C[CH:3]=[NH:2]
bonds: broken C1–N2, C3–H4; formed C1–H4
barrier: 349 ± 2 kJ/mol
reaction energy: +67 ± 2 kJ/mol

reactant: CCCOC[NH:1][CH2:2][CH3:3]
product: CCCOC[N:1]=[CH2:2].[CH4:3]
bonds: broken N1–H4, C2–C3; formed C3–H4
barrier: 362 ± 9 kJ/mol
reaction energy: +72 ± 2 kJ/mol

reactant: CCC[O:1][CH2:2][NH:3][CH2:4]C
product: CCC[O:1][CH2:4]C.[CH2:2]=[NH:3]
bonds: broken O1–C2, N3–C4; formed O1–C4
barrier: 383 ± 2 kJ/mol
reaction energy: +80 ± 2 kJ/mol

reactant: CC(=[CH2:1])[S:2][C:3](C)(C(C)C)[NH2:4]
product: CC(C)[C:3](C)=[NH:4].CC([CH3:1])=[S:2]
bonds: broken S2–C3, N4–H5; formed C1–H5
barrier: 127 ± 3 kJ/mol
reaction energy: +46 ± 3 kJ/mol

reactant: C=C(C)S[C:1](C)([NH2:2])[CH:3](C)C
product: C=C(C)S[C:1](C)=[NH:2].C[CH2:3]C
bonds: broken C1–C3, N2–H4; formed C3–H4
barrier: 436 ± 3 kJ/mol
reaction energy: +65 ± 3 kJ/mol

reactant: C=C(C)S[C:1](C(C)C)([CH3:2])[NH2:3]
product: C=C(C)S[C:1](C(C)C)=[NH:3].[CH4:2]
bonds: broken C1–C2, N3–H4; formed C2–H4
barrier: 437 ± 3 kJ/mol
reaction energy: +40 ± 3 kJ/mol

reactant: Clc1ccc([CH2:3]/[C:2](=[O+]/c2ccccc2)[CH3:1])cc1
product: Clc1ccc([CH2:3][CH2:1]/[CH:2]=[O+]\c2ccccc2)cc1
bonds: broken C1–H4, C2–C3; formed C1–C3, C2–H4
barrier: 252 ± 5 kJ/mol
reaction energy: +48 ± 5 kJ/mol

reactant: O=C1C[N:1]2[CH2:2][CH:3]1[O:4]2
product: O=C(C[N:1]=[CH2:2])[CH:3]=[O:4]
bonds: broken N1–O4, C2–C3
barrier: 102 ± 9 kJ/mol
reaction energy: -170 ± 2 kJ/mol

reactant: O=C1C[N:1]2C[CH:2]1[O:3]2
product: [O-]C1=[C:2]2C[N+:1]2([OH:3])C1
bonds: broken C2–O3, C2–H4; formed N1–C2, O3–H4
barrier: 345 ± 2 kJ/mol
reaction energy: +212 ± 2 kJ/mol